Isomers by computed energy, kcal/mol (gas phase, electronic energies; best shapes found; machine-learned potential, ±0.7 kcal/mol)

| isomer | energy |
|---|---|
| CS(=O)c1cc(C(F)F)[nH]n1 | 0 |
| C[S+](O)[c-]1cc(C(F)F)nn1 | 23 |
| CS(=O)C1=CC(C(F)F)N=N1 | 27 |
| [CH2-][S+](O)c1cc(C(F)F)[nH]n1 | 29 |

---

| isomer | energy |
|---|---|
| COC(=C=C=C=C=O)C=S | 0 |
| COC(=C=S)C=C=C=C=O | 7 |
| O=C=C=C1COC2C(S)=C12 | 19 |
| COC1C(=S)C1=C=C=C=O | 19 |
| COC1C2=C1SC(=O)C#C2 | 33 |